Lowest calculated barriers found (gas phase, electronic energies; products apart; closed-shell steps only; ±0.7 kcal/mol)

reaction, reaction energy, barrier (kcal/mol)
C/C(CC(C)CP)=N\CN >> C=N.CC(=N)CC(C)CP  +19.4  58.7
C/C(CC(C)CP)=N\CN >> C=C(C)NCN.C=CCP  +26.9  60.5
C/C(CC(C)CP)=N\CN >> C=P.CCC/C(C)=N/CN  +24.7  91.1
C[C@@H]1/C(=N\S)N(C)[C@H](O)[C@H]1S >> CN/C(=N/S)[C@@H](C)[C@H](S)C=O  +9.8  43.8
C[C@@H]1/C(=N\S)N(C)[C@H](O)[C@H]1S >> CC(C=S)/C(=N\S)N(C)CO  +27.5  79.9